Loss of hydrogen bromide, calculated (gas phase, no zero-point energy; products apart; closed-shell steps only; machine-learned potential, ±2 kJ/mol)

(reaction energy, barrier; kJ/mol)
- BrCC#CCCBr → Br.C=CC#CCBr: 81, 250
- C#CC(=S)[C@](S)(Br)[C@H](C)N → Br.C#CC(=S)C(=S)C(C)N: 62, 166
- CCC/C(Br)=N/CO → Br.CCC=C=NCO: 137, 137
- CCCOP(Br)CN → Br.CCCO/P=C/N: 177, 237
- N=C1CC(Br)C1=C=O → Br.N=C1C=CC1=C=O: 116, 202
- CC(F)C(=O)Br → Br.CC(F)=C=O: 173, 221